CS(=O)(=O)C#N with 16 partners: lowest computed barriers found (gas phase, no zero-point energy; relative to separate molecules; products apart, ions in contact; ±0.6 kcal/mol)

| partner | products | barrier (kcal/mol) | reaction energy (kcal/mol) |
|---|---|---|---|
| vinyl alcohol | CS(=O)(=O)/C=N/CC=O | 36 | -18 |
| methanol | COS(C)(=O)(O)C#N | 43 | +29 |
| methanethiol | CS(=O)O.CSC#N | 33 | -10 |
| hydroxyborane | C#N.CS(=O)OBO | 19 | -49 |
| cyclopentadiene | N#CS(=O)(=O)CC1C=CCC1 | 51 | -20 |
| hydroxylamine | CS(=O)O.N#C[NH2+][O-] | 35 | +37 |
| hydrazine | CS(=O)(=O)C(=N)NN | 33 | -30 |
| N,N-dimethylvinylamine | C=S(=O)([O-])C#N.CC=[N+](C)C | 26 | +20 |
| ozone | CS(=O)(=O)C1=NOOO1 | 15 | -19 |
| methylborane | CBN=CS(C)(=O)=O | 5 | -51 |
| aniline | CS(=O)(=O)C1=N[C@H]2C=C[C@]1(N)C=C2 | 37 | +12 |
| hydrazoic acid | CS(=O)(=O)C(=N)N=[N+]=[N-] | 23 | -19 |
| formonitrile oxide | CS(=O)(=O)c1ncno1 | 11 | -56 |
| hydrogen chloride | CS(=O)(=O)C(=N)Cl | 41 | -12 |
| phosphaethene | C=S(=O)(C#N)OPC | 39 | +9 |
| phenol | CS(=O)(O)(C#N)Oc1ccccc1 | 46 | +45 |